Computed reactions, easiest found (gas phase, electronic energies; reactants and products apart; closed-shell steps only)

product, barrier, reaction energy (kJ/mol)

Reactions of CC(C)(N[SiH2]O)C1(N=S)CO1
C=O.CC(C)(C#[N+][S-])N[SiH2]O	82 ± 9	-14 ± 9
CC1(C)N[SiH2]OSNC12CO2	164 ± 9	-82 ± 9
CC(C)(N[SiH2]O)C1=NSOC1	165 ± 9	-141 ± 9
Reactions of CC1=CSNO1.CO/C=N/O
CO[C@H](N=O)[C@]1(C)CSNO1	128 ± 3	-23 ± 3
CO/C=N/O[C@H]1SNO[C@@H]1C	244 ± 3	-69 ± 3
Reactions of N/C(Cl)=C\C(N)Cl
Cl.N=C(Cl)/C=C\N	33 ± 2	34 ± 2
Cl.N=C/C=C(\N)Cl	87 ± 2	63 ± 2
Cl.N=C=CC(N)Cl	200 ± 2	105 ± 2
Reactions of C/C=N\N1C=NC1
C=N/C=N/N=C\C	98 ± 2	-59 ± 2
C=N/C=N\N=C/C	192 ± 2	-50 ± 2
C#N.C=N/N=C\C	205 ± 9	-27 ± 2
C=C/N=N/CN=C	261 ± 2	-4 ± 2
C=C[N-]N1C=[NH+]C1	332 ± 2	114 ± 2
Reactions of COCC(=S)ON
COCC(=O)SN	166 ± 9	-164 ± 2
COC=C=S.NO	319 ± 2	151 ± 2
NOC1(S)COC1	335 ± 2	56 ± 2
Reactions of C/C=C(/CNC)OCO
C=O.CCC(=O)CNC	151 ± 3	17 ± 3
C/C=C(\O)CNC.C=O	207 ± 3	50 ± 3
C=CC(=C)OCO.CN	323 ± 3	73 ± 3
CC=C=CNC.OCO	368 ± 3	112 ± 3
Reactions of C#C[C@H](CC)[C@@H](C)CN
C=C.C=C=CC(C)CN	250 ± 3	108 ± 3
C=C=CCC.C=CCN	265 ± 3	103 ± 3
C#CC(CC)CC.C=N	439 ± 3	93 ± 3
Reactions of C=C1CC1=C=S.NC1=CCNO1
N[C@]12ONC[C@H]1CC1=C(C1)C2=S	101 ± 4	-130 ± 4
C=C1C/C1=C\SC1C=C(N)ON1	102 ± 4	-101 ± 4
N=C1ONC[C@H]1C[C@H]1CC1=C=S	136 ± 4	-182 ± 4
CC1=C(C(=S)C2CNOC2=N)C1	206 ± 4	-159 ± 4
Reactions of FC1=C(CS)OC1
C=C(F)C(=O)CS	117 ± 2	-139 ± 2
F[C@H]1CO[C@@]12CS2	206 ± 2	-49 ± 2
OCC(F)=C=CS	330 ± 2	-15 ± 2
Reactions of CC1=C(O)NC1F
C/C(=C\F)C(=N)O	103 ± 2	-101 ± 2
CC(=C=O)C(N)F	211 ± 2	-77 ± 2
CC1=CNC1=O.F	223 ± 2	0 ± 2
C[C@H]1C(=O)N[C@@H]1F	251 ± 2	-133 ± 2
C[C@H]1C(O)=N[C@@H]1F	317 ± 2	-63 ± 2
Reactions of C#C/C=C(/CF)C(C)[SiH3]
C/C=C(\C=C=C[SiH3])CF	174 ± 3	-22 ± 3
C=C=C/C(CF)=C(/C)[SiH3]	198 ± 3	2 ± 3
C[C@H]1[SiH2]C=C=C[C@@H]1CF	261 ± 3	-35 ± 3
C=C=C/C(=C\C[SiH3])CF	273 ± 9	-6 ± 3
CC=C=C/C(=C\[SiH3])CF	337 ± 3	-15 ± 3
Reactions of OCOC(P)CO
C=O.OCC(O)P	210 ± 2	69 ± 2
OCC=P.OCO	226 ± 2	61 ± 2
C=C(P)OCO.O	305 ± 2	41 ± 2
O/C=C/P.OCO	306 ± 2	36 ± 2
O/C=C\P.OCO	310 ± 2	32 ± 2
O=COC(P)CO.[H][H]	355 ± 2	54 ± 2